Isomers by computed energy, eV (electronic energies, gas phase; best shapes found)

NC(C(=O)O)c1ccc(F)cc1  0.00
O=C(O)[C@H]1N[C@@H]2CC(F)=CC=C12  2.05 ± 0.04
NC1=C(O)O[C@H]2C=C(F)C=C[C@H]12  2.54 ± 0.04

C=C1NCC(C)(C)C1C  0.00
C=C1N[C@H](C)[C@H](C)[C@@H]1C  0.00
C=NC(=C)C(C)C(C)C  0.80 ± 0.03
C=C(C)CN/C(C)=C/C  0.82 ± 0.03

COc1nop(O)c1=O  0.00
COC1=C([O-])P(O)[N+]1=O  0.96 ± 0.03
CO/C(=N/O)C(=O)P=O  1.16 ± 0.03
COC1=NOC12OP2O  1.33 ± 0.03
CO/C(N=O)=C1\OP1O  2.03 ± 0.03

C[C@H]1C[C@H](O)CCS1  0.00
C[C@H]1C[C@H](O)[C@H](C)S1  0.01 ± 0.02
C/C=C/[C@H](O)[C@H](C)S  0.82 ± 0.03

N=CCC/N=C\C=O  0.00
N/C=C/CN=C=CO  0.81 ± 0.03
NC1CCN=C=CO1  0.86 ± 0.03
[NH2+]=C1CC[N-]C=CO1  0.91 ± 0.03

C[Si](C)(C)NC(C(=O)O)C(F)F  0.00
C[Si]1(C)CC(O)(O)C(C(F)F)N1  0.28 ± 0.04
C[Si](C)(C)[NH2+]C(C(=O)O)[C-](F)F  2.96 ± 0.04

C1=C2C[SiH2]C2=CC1  0.00
C#CC1=CC[SiH2]C1  0.20 ± 0.02
C#CC1=CCC[SiH2]1  0.21 ± 0.02
C#CC1(C=C)C[SiH2]1  1.76 ± 0.02
C#C/C(C=[SiH2])=C/C  2.00 ± 0.02

C/C=C1\NC(Cl)C(=O)O1  0.00
CC=C=NC(Cl)C(=O)O  0.91 ± 0.03
CC#CNC(Cl)C(=O)O  1.12 ± 0.03
CC#CNC(Cl)=C(O)O  2.11 ± 0.03
CC1=C=NC(Cl)C1(O)O  3.13 ± 0.09

COC1=NC(=O)C(C)O1  0.00
COC(C)C(=O)N=C=O  0.25 ± 0.03
COc1nc(O)c(C)o1  0.58 ± 0.03
CO/C=N/C(=O)C(C)=O  0.72 ± 0.03
COC(=O)/N=C1/OC1C  1.43 ± 0.03
COc1[nH+]c([O-])c(C)o1  1.50 ± 0.03

C=C(Cl)C=C=O  0.00
O=C1C=C(Cl)C1  0.09 ± 0.02
C=C=CC(=O)Cl  0.13 ± 0.02
CC(Cl)=C=C=O  0.46 ± 0.02
C=C(Cl)C#CO  1.42 ± 0.02